Retro-[4+2] cycloaddition, calculated barrier (electronic energies, gas phase; closed-shell steps only)

barrier in kJ/mol
NC1N=CCCO1 | C=C/N=C/N.C=O | 167 ± 2
NC1N=CCCO1 | C=C/N=C\N.C=O | 204 ± 2
CC1(O)NSC(Cl)=NO1 | CC(=N)O.O=NC(=S)Cl | 160 ± 3
COC1=COCCC1 | C=C.C=C(C=O)OC | 232 ± 1
O=Nc1ocnc(=O)c1S | C#N.O=C=C(S)C(=O)N=O | 203 ± 3
CCC1OCC(C)=CN1C | C=C(C)/C=N/C.CCC=O | 166 ± 3
CC1=COCC(N)C1=S | C=CN.CC(=C=S)C=O | 255 ± 3
CC1C=NC(=O)C(=O)O1 | C/C=C\N=C=O.O=C=O | 196 ± 3
CN1C=C(O)CCO1 | C=C(O)/C=N/C.C=O | 87 ± 2
CC1=NSC=CC1C | C/C=C\C=S.CC#N | 194 ± 3